[1,5] shift of a group: 12 computed examples (electronic energies, gas phase; closed-shell steps only; from a machine-learned potential)

(barrier, reaction energy; kcal/mol)
C/C=C(\OC1=CN1)SC → C/C=C1\OC([NH-])=C[S+]1C: 7.3 ± 0.7, -41.9 ± 0.6
C[C@]([O-])(O)C[C@H]1CO1 → C[C@]1(O)C[C@H]([O-])CO1: 20.4 ± 0.3, -12.2 ± 0.3
C=C(O)/C(CC)=N\SS → CC/C(N=S)=C(\O)CS: 35.4 ± 0.6, 14.6 ± 2.1
CC1(C#CO)C=CC(F)=N1 → CC1C=C(F)N=C1C#CO: 40.2 ± 0.7, 0.0 ± 0.7
CCC1=CC=CC1(C)O → CCC1(C)C=CC=C1O: 42.8 ± 0.4, -2.2 ± 0.4
N#C/C(=C\C[SiH3])CF → C=CC(=C=N[SiH3])CF: 45.4 ± 0.6, 10.3 ± 0.6
CCC1=CC=CC1(C)O → CCC1(O)C=CC=C1C: 45.8 ± 0.5, -0.1 ± 0.4
CCC1=CC=CC1(C)O → CCC1=C(O)C(C)C=C1: 46.4 ± 0.4, -2.6 ± 0.4
CCC(F)(F)/C(C=S)=C/CO → C=C/C(=C\SO)C(F)(F)CC: 50.6 ± 0.8, 6.1 ± 0.8
C=C1C=COC1CO → O=C/C=C1/CC1CO: 52.2 ± 0.4, 19.0 ± 0.3
CC1(C#CO)C=CC(F)=N1 → Cc1ccc(F)n1C#CO: 54.0 ± 0.7, 3.2 ± 0.7
C=C1C(C)=NC1(CC)CF → CCC1=NC(C)=C1CCF: 92.5 ± 2.1, 29.1 ± 0.7